[3,3] sigmatropic shift, calculated (gas phase, no zero-point energy; closed-shell steps only; from a machine-learned potential, ±0.7 kcal/mol)

barrier in kcal/mol
C=CC(OC(C)=N)P(C)C → CC(=O)NC/C=C/P(C)C: 42.1
C=CC(CN)OC(C)=N → CC(=O)NC/C=C/CN: 38.4
C=CC(S)OC(C)=N → CC(=O)NC/C=C/S: 41.5
C=CC(N)OC(C)=N → CC(=O)NC/C=C/N: 32.4
C=CC(C#CC)OC(C)=N → C=CC=C=C(C)NC(C)=O: 35.5
C=CC(CC#N)OC(C)=N → CC(=O)NC/C=C/CC#N: 37.8
C=C(N)OC/N=N/S → C=NN(S)CC(N)=O: 29.8
C=C(C)C(=N)CC(C)=O → C=C(C)OCC(C)=C=N: 61.1
C=CO[C@]1(Cl)C[C@H](C)C1=C → CC1CC(Cl)=C1CCC=O: 35.8
C=CC(OC(C)=N)C(F)F → CC(=O)NC/C=C/C(F)F: 39.2
C=CC(COC)OC(C)=N → COC/C=C/CNC(C)=O: 39.0
C=CC(OC(C)=N)C(N)=O → CC(=O)NC/C=C/C(N)=O: 40.9
C=CC(CC(=O)O)OC(C)=N → CC(=O)NC/C=C/CC(=O)O: 38.7